Calculated reactions (gas phase, no zero-point energy; relative to separate molecules; from a machine-learned potential)

product, barrier (eV)

OP1CCCC12CS2
C=C1CCCP(O)S1	2.08 ± 0.09
OP1CCC=C1CS	2.12 ± 0.02
OP1CCC/C1=C/S	2.20 ± 0.09
OP1CCC/C1=C\S	2.28 ± 0.09
C1=PC2(CC1)CS2.O	2.77 ± 0.02  (loss of water)
CCCC12C[S+]1P2[O-]	2.89 ± 0.02
O=PCCCC1CS1	2.95 ± 0.02
OP1C[C@H]2C[C@]21CS	3.31 ± 0.02

* * *

C=C/C=C/OC.CC(=O)C=N
C=C/C=C/OCN/C=C(/C)O	1.87 ± 0.03  (addition)
C/C=C\C(CC(=O)C=N)OC	1.97 ± 0.03  (addition)
C=CC(COC)OC(=C)C=N	2.14 ± 0.03  (addition)

* * *

CS(=O)C=N.N
CSO.N=CN	1.26 ± 0.02